Isomers by computed energy, kcal/mol (electronic energies, gas phase; best shapes found)

CO[C@@]1(C)C[C@@H]1C(=O)F < CO[C@@]1(C)C[C@H]1C(=O)F < COC1(C)C/C1=C(/O)F
0.0, 1.5 ± 0.6, 37.9 ± 0.6

---

C=C(C)C(=O)N(O)CC < C/C=[N+](/O)C([O-])=C(C)C < CC[N+](=O)C([O-])=C(C)C
0.0, 30.0 ± 0.6, 31.3 ± 2.1

---

NC1=CCC=NC1=O < N=C1CC=C(N)C1=O < N=C1CCC(=N)C1=O < NC1=CC=C(N)C1=O < N=C1C=CC(N)=C1O < NC1=C[C@@H]2N[C@@H]2C1=O < N=C1C(=O)[C@@]2(N)C[C@@H]12 < [NH-]C1=CCC(=[NH2+])C1=O < N#CC/C=C(/N)[C]O
0.0, 0.8 ± 0.6, 9.4 ± 0.6, 9.6 ± 0.6, 14.3 ± 0.6, 21.7 ± 0.6, 37.1 ± 0.6, 40.0 ± 2.1, 58.5 ± 0.6

---

C/C=C(\CC)C(=S)C(C)[SiH3] < CCC1(CC)S/C1=C(\C)[SiH3] < CCC(S)(CC)C1=C([SiH3])C1
0.0, 2.4 ± 0.7, 30.2 ± 0.7

---

CC[C@@]1(C)CC[C@](C)(O)O1 < C[C@@H]1[C@@](C)(O)CC[C@@]1(C)O < C=C(O)CCC(C)(O)CC
0.0, 2.5 ± 0.4, 18.8 ± 0.4

---

C[C@@H]1CS[C@@H](N)C1 < C[C@@H]1CSC[C@H]1N < CC(CS)CC=N < CC(/C=C\N)CS < C[C@@H]1C[NH2+][C@H]([S-])C1
0.0, 1.6 ± 0.5, 15.3 ± 0.5, 17.4 ± 0.5, 26.8 ± 0.5